Calculated relative energies of isomers, kcal/mol (gas phase, electronic energies; best shapes found; ±0.6 kcal/mol)

| isomer | energy |
|---|---|
| C=C1C=C(N)CCC1 | 0 |
| C=C=CC1(N)CCC1 | 47 |
| C=C=[C-]C1([NH3+])CCC1 | 104 |

---

| isomer | energy |
|---|---|
| C=C=C1CSCC1C#N | 0 |
| C=CC(=C)C(C#N)C=S | 6 |
| C=C=C(CS)C(=C)C#N | 13 |
| CC1=C2CSCC12C#N | 21 |
| C1=CCSCC#CCN=1 | 35 |
| C=C=C1CSCC12C=N2 | 39 |

---

| isomer | energy |
|---|---|
| CC(=S)CON | 0 |
| C/C(S)=C\ON | 2 |
| CC1(S)CON1 | 7 |

---

| isomer | energy |
|---|---|
| C=CC1=C(C)COC1 | 0 |
| C=C1COC/C1=C/C | 6 |
| CC12CC=C1COC2 | 25 |

---

| isomer | energy |
|---|---|
| C=C=C[C@H]1C=NC(=O)[C@H](C)C1 | 0 |
| C=C=CC(/C=C\C)CN=C=O | 6 |
| C=C=CC(CC=C)CN=C=O | 9 |
| C=C=C[C@H]1CN=C2O[C@]2(C)C1 | 50 |

---

| isomer | energy |
|---|---|
| N#CC(C#N)=C(O)C=N | 0 |
| N#CC(C#N)C(=O)C=N | 9 |
| N#CC(C#N)=C([O-])C=[NH2+] | 12 |
| N#CC(=C=N)C(=O)C=N | 20 |
| N#CC1(C#N)C(=O)C1N | 33 |